Lowest calculated barriers found (gas phase, no zero-point energy; reactants and products apart; closed-shell steps only)

Start: C=C[C@H]1C[C@H]1CCO
1. C=C=CCCCCO; Ea = 270 ± 8 kJ/mol, ΔE = 26 ± 1 kJ/mol
2. C1C[C@H]2C[C@H]2CCO1; Ea = 275 ± 1 kJ/mol, ΔE = -38 ± 1 kJ/mol
3. C=CCC/C=C\CO; Ea = 301 ± 8 kJ/mol, ΔE = -14 ± 1 kJ/mol
4. C=C[C@H]1C[C@H]1C=C.O; Ea = 306 ± 1 kJ/mol, ΔE = 47 ± 1 kJ/mol

---

Start: CCCBO.FC1=NC1Cl
1. CCCB(O)C(F)/N=C\Cl; Ea = 127 ± 3 kJ/mol, ΔE = -236 ± 3 kJ/mol
2. CCCB(O)Cl.FC1=NC1; Ea = 153 ± 3 kJ/mol, ΔE = -159 ± 3 kJ/mol
3. CCCBO[C@]1(F)N[C@@H]1Cl; Ea = 166 ± 3 kJ/mol, ΔE = -112 ± 3 kJ/mol